Calculated reaction path (electronic energies, gas phase; from a machine-learned potential, ±2 kJ/mol)

CSN[NH+](S)[BH2-]C1=C(C)CO1 → C=C(C)C(=O)[BH2-][NH+](S)NSC (ring opening)

Start (Å)
C 2.012 2.022 -0.590
S 0.572 3.017 -0.144
N -0.610 1.877 0.254
N -0.388 1.174 1.503
S -0.863 2.157 2.871
H 2.304 1.340 0.204
H 2.817 2.734 -0.767
H 1.821 1.459 -1.502
H -0.715 1.147 -0.449
H 0.613 0.991 1.616
H -2.049 1.550 2.987
B -1.099 -0.309 1.454
C -0.272 -1.021 0.309
C -0.347 -1.658 -0.875
C -1.428 -2.143 -1.768
C 1.155 -1.743 -0.885
O 1.156 -1.023 0.389
H -2.257 -0.110 1.195
H -0.901 -0.773 2.546
H -2.399 -1.871 -1.361
H -1.345 -1.718 -2.770
H -1.399 -3.228 -1.874
H 1.687 -1.181 -1.653
H 1.598 -2.731 -0.760

Saddle point (Å), 124 kJ/mol above the start
C 1.487 2.053 -0.992
S 0.292 3.085 -0.115
N -0.871 2.000 0.447
N -0.510 1.201 1.603
S -1.023 1.972 3.093
H 1.947 1.314 -0.342
H 2.242 2.744 -1.368
H 1.006 1.558 -1.833
H -1.205 1.349 -0.256
H 0.509 1.123 1.657
H -2.141 1.243 3.184
B -1.037 -0.343 1.392
C 0.048 -0.925 0.391
C 0.061 -1.711 -0.738
C -0.975 -2.009 -1.770
C 1.453 -2.045 -0.749
O 1.337 -0.662 0.638
H -2.154 -0.240 0.948
H -0.984 -0.867 2.472
H -1.899 -1.487 -1.527
H -0.646 -1.672 -2.756
H -1.203 -3.072 -1.849
H 2.046 -2.046 -1.665
H 1.885 -2.609 0.066

Product (Å), -107 kJ/mol from the start
C 1.758 2.899 -0.712
S 0.351 3.680 0.109
N -0.828 2.470 0.138
N -0.540 1.357 1.026
S -0.905 1.763 2.686
H 2.096 2.009 -0.185
H 2.554 3.643 -0.702
H 1.511 2.654 -1.742
H -1.016 2.058 -0.769
H 0.478 1.141 1.003
H -2.118 1.201 2.660
B -1.124 -0.052 0.462
C 0.236 -0.864 0.159
C 0.188 -2.256 -0.387
C -1.149 -2.792 -0.802
C 1.318 -2.967 -0.455
O 1.331 -0.329 0.378
H -1.735 0.195 -0.551
H -1.816 -0.573 1.294
H -1.857 -2.755 0.026
H -1.576 -2.195 -1.609
H -1.064 -3.822 -1.143
H 1.322 -3.983 -0.823
H 2.252 -2.531 -0.132

Changing bonds at start, saddle and product (Å; atoms numbered as listed): C16–O17 1.46, 1.96, 2.77


C=Cc1ccco1.[Cl-] → C=C/C([O-])=C/C=C/Cl

Start (Å)
C -0.376 -1.272 -1.263
C -0.118 0.130 -1.320
C 0.085 0.547 -0.034
O -0.031 -0.511 0.816
C -0.311 -1.607 0.049
C 0.384 1.844 0.514
C 0.566 2.122 1.813
H -0.584 -1.981 -2.044
H -0.084 0.763 -2.191
H -0.440 -2.558 0.536
H 0.460 2.638 -0.220
H 0.495 1.346 2.562
H 0.788 3.127 2.136
Cl -0.979 -4.684 -1.086

Saddle point (Å), 199 kJ/mol above the start
C -0.393 -1.346 -1.304
C -0.124 0.053 -1.203
C 0.074 0.427 0.107
O -0.015 -0.504 0.990
C -0.426 -2.108 -0.201
C 0.376 1.811 0.492
C 0.579 2.199 1.757
H -0.571 -1.829 -2.251
H -0.082 0.712 -2.056
H -0.435 -2.577 0.749
H 0.430 2.533 -0.316
H 0.522 1.469 2.554
H 0.800 3.227 2.005
Cl -0.877 -4.158 -1.054

Product (Å), +102 kJ/mol from the start
C -0.411 -1.424 -1.374
C -0.123 -0.081 -0.977
C 0.078 0.317 0.348
O 0.035 -0.434 1.361
C -0.534 -2.493 -0.560
C 0.372 1.770 0.535
C 0.594 2.310 1.738
H -0.545 -1.604 -2.437
H -0.056 0.668 -1.757
H -0.429 -2.470 0.509
H 0.402 2.391 -0.355
H 0.560 1.672 2.611
H 0.806 3.364 1.862
Cl -0.892 -4.079 -1.237

Changing bonds at start, saddle and product (Å; atoms numbered as listed): O4–C5 1.37, 2.04, 2.87; C5–Cl14 3.35, 2.27, 1.76


C=C[C@]1(C)O[C@@H]1S → C/C=C(/C)OC=S

Start (Å)
C -0.740 -1.061 1.677
C -0.301 0.058 1.101
C -0.091 0.212 -0.358
C -0.672 1.462 -0.959
O -0.274 -0.979 -1.145
C 1.042 -0.446 -1.033
S 2.321 -1.399 -0.256
H -0.960 -1.936 1.080
H -0.893 -1.113 2.745
H -0.097 0.938 1.698
H -0.264 2.344 -0.467
H -0.448 1.515 -2.022
H -1.754 1.467 -0.829
H 1.421 0.008 -1.942
H 1.691 -1.547 0.915

Saddle point (Å), 110 kJ/mol above the start
C -0.095 -1.160 1.657
C -0.364 0.064 1.029
C -0.331 0.224 -0.368
C -0.753 1.509 -1.015
O -0.396 -0.914 -1.209
C 0.959 -0.572 -1.036
S 2.041 -1.609 -0.248
H -0.533 -2.048 1.214
H -0.059 -1.162 2.738
H -0.319 0.981 1.602
H -0.479 2.364 -0.401
H -0.294 1.616 -1.994
H -1.835 1.510 -1.149
H 1.363 0.102 -1.782
H 1.075 -1.385 1.169

Product (Å), -54 kJ/mol from the start
C -0.052 -0.847 1.830
C -0.540 0.240 0.928
C -0.425 0.274 -0.398
C -0.966 1.308 -1.322
O 0.220 -0.763 -1.090
C 1.537 -0.893 -0.885
S 2.423 -2.076 -1.526
H -0.853 -1.160 2.501
H 0.773 -0.503 2.454
H -1.062 1.075 1.378
H -1.510 2.066 -0.767
H -0.158 1.784 -1.879
H -1.636 0.847 -2.046
H 1.949 -0.114 -0.246
H 0.283 -1.719 1.273

Changing bonds at start, saddle and product (Å; atoms numbered as listed): C3–C6 1.47, 1.66, 2.33; S7–H15 1.34, 1.73, 3.54; C1–H15 2.59, 1.29, 1.09